Computed reactions, easiest found (gas phase, no zero-point energy; relative to separate molecules; products apart, ions in contact; closed-shell steps only; from a machine-learned potential)

Reactant: CP(C)C.N#CCC(F)F
Product: C/N=C(/CC(F)F)P(C)C
Barrier: 73.8 ± 0.7 kcal/mol
Reaction energy: 1.2 ± 0.7 kcal/mol

Reactant: CP(C)C.N#CCC(F)F
Product: CP(C)CC(=N)CC(F)F
Barrier: 93.0 ± 0.7 kcal/mol
Reaction energy: -9.4 ± 0.7 kcal/mol

* * *

Reactant: C1ONSOO1.C=C1ONC1C
Product: C[C@H]1NO[C@H]1CN1OCOOS1
Barrier: 66.3 ± 0.8 kcal/mol
Reaction energy: -13.3 ± 0.8 kcal/mol

* * *

Reactant: C=C(NC(C)=O)C1CO1
Product: C=C(/N=C(\C)O)C1CO1
Barrier: 46.0 ± 0.6 kcal/mol
Reaction energy: 11.2 ± 0.6 kcal/mol

Reactant: C=C(NC(C)=O)C1CO1
Product: C=C(CC=O)NC(C)=O
Barrier: 55.1 ± 2.1 kcal/mol
Reaction energy: -20.0 ± 0.6 kcal/mol

Reactant: C=C(NC(C)=O)C1CO1
Product: C=C(NC(C)=O)C(C)=O
Barrier: 63.4 ± 2.1 kcal/mol
Reaction energy: -31.7 ± 0.6 kcal/mol

Reactant: C=C(NC(C)=O)C1CO1
Product: C=C(O)NC(=C)C1CO1
Barrier: 71.2 ± 0.6 kcal/mol
Reaction energy: 25.2 ± 0.6 kcal/mol

Reactant: C=C(NC(C)=O)C1CO1
Product: CC(=O)/N=C(/C)C1CO1
Barrier: 71.9 ± 0.6 kcal/mol
Reaction energy: 5.3 ± 0.6 kcal/mol

Reactant: C=C(NC(C)=O)C1CO1
Product: C=C(N)C1CO1.C=C=O
Barrier: 78.2 ± 0.6 kcal/mol
Reaction energy: 38.0 ± 0.6 kcal/mol

Reactant: C=C(NC(C)=O)C1CO1
Product: C.C=C(N=C=O)C1CO1
Barrier: 86.8 ± 0.6 kcal/mol
Reaction energy: 17.4 ± 0.6 kcal/mol

* * *

Reactant: CN(C)C.N#CCCO
Product: CN(C)C.N=C=CCO
Barrier: 34.4 ± 0.7 kcal/mol
Reaction energy: 26.9 ± 0.6 kcal/mol

Reactant: CN(C)C.N#CCCO
Product: C/N=C(/CCO)N(C)C
Barrier: 74.5 ± 0.6 kcal/mol
Reaction energy: -6.7 ± 0.6 kcal/mol

* * *

Reactant: C=C(OCC)C(C)CC(C)C
Product: C=CC(C)CC(C)C.CC=O
Barrier: 103.1 ± 0.5 kcal/mol
Reaction energy: 12.3 ± 0.4 kcal/mol

Reactant: C=C(OCC)C(C)CC(C)C
Product: C.C=C(OCC)C(C)/C=C/C
Barrier: 116.3 ± 0.5 kcal/mol
Reaction energy: 20.9 ± 0.4 kcal/mol

* * *

Reactant: C=CCCC(=O)O[O-]
Product: C=CCCC1([O-])OO1
Barrier: 15.9 ± 0.3 kcal/mol
Reaction energy: 8.3 ± 0.3 kcal/mol

Reactant: C=CCCC(=O)O[O-]
Product: O=C([O-])CCC1CO1
Barrier: 17.1 ± 0.3 kcal/mol
Reaction energy: -60.5 ± 0.3 kcal/mol

Reactant: C=CCCC(=O)O[O-]
Product: C=CC/C=C(\[O-])OO
Barrier: 20.1 ± 0.4 kcal/mol
Reaction energy: 4.9 ± 0.3 kcal/mol

Reactant: C=CCCC(=O)O[O-]
Product: [O-][C@]12CC[C@H]1COO2
Barrier: 36.5 ± 0.3 kcal/mol
Reaction energy: 19.6 ± 0.3 kcal/mol

Reactant: C=CCCC(=O)O[O-]
Product: O=C([O-])CC/C=C\O
Barrier: 41.6 ± 0.3 kcal/mol
Reaction energy: -86.0 ± 0.3 kcal/mol

Reactant: C=CCCC(=O)O[O-]
Product: C=C[CH2-].O=C1COO1
Barrier: 57.9 ± 0.3 kcal/mol
Reaction energy: 51.4 ± 0.3 kcal/mol

Reactant: C=CCCC(=O)O[O-]
Product: O=C1CCOO1.[CH-]=C
Barrier: 64.1 ± 0.3 kcal/mol
Reaction energy: 55.1 ± 0.3 kcal/mol

* * *

Reactant: C=CC(=C)OC.N#CCOC(F)(F)F
Product: C=C(CCN=C=COC(F)(F)F)OC
Barrier: 48.0 ± 1.0 kcal/mol
Reaction energy: 8.9 ± 1.0 kcal/mol

* * *

Reactant: COc1ccc(CC#N)cc1.c1ccoc1
Product: CO[C@@]12C=C[C@@](CC#N)(C=C1)[C@H]1OC=C[C@H]12
Barrier: 41.0 ± 1.1 kcal/mol
Reaction energy: 15.1 ± 1.1 kcal/mol